Substituent effects on [R]CNC(=O)CCOC, computed (electronic energies, gas phase; products apart; closed-shell steps only; lowest routes found; from a machine-learned potential, ±3 kJ/mol)

R = oxiranyl: COCCC(=O)NCC1CO1 → CCOC.O=C=NCC1CO1

R,barrier relative to R = H / kJ/mol,reaction energy / kJ/mol
H,0,81
methylthio,1,89
fluoromethyl,4,83
cyclobutyl,5,77
methylsulfinyl,14,84
oxiranyl,16,82
(R = H: 366 kJ/mol)